[1,6] hydrogen shift, calculated reaction energy and barrier (gas phase, electronic energies; ±0.6 kcal/mol)

(reaction energy, barrier; kcal/mol)
CO/C(=C/S)CC=N>>CO/C(=C/[S-])CC=[NH2+]  +12.7  13.1
C=C=CS/N=C\O>>C=C/C=[S+]\N=C/[O-]  -8.0  19.8
C=C=CS/N=C\O>>C=C/C=[S+]/N=C\[O-]  -8.6  42.5
C=C1CSC(=O)C=C1SS>>C=C1C[S+]=C(O)C=C1S[S-]  +10.8  48.1